Loss of ketene, calculated (gas phase, no zero-point energy; products apart; closed-shell steps only)

(reaction energy; kJ/mol)
C#CO/C(O)=C/C(S)COC>>C=C=O.COCC(S)C=C=O  -97 ± 3
CC(=O)SC(=S)C(C)=O>>C=C=O.CC(=O)C(=S)S  113 ± 3
CC(=O)CC#CC(C)C>>C=C=O.CC#CC(C)C  110 ± 2
C=C(O)OC(C)C(C)C>>C=C=O.CC(C)C(C)O  60 ± 2
CC(=O)CC#CC(C)C>>C=C=CC(C)C.C=C=O  124 ± 2
C#COC(C)=C=C(C)O>>C=C=C=C(C)O.C=C=O  -51 ± 2
C#COC(O)(CC)SN>>C=C=O.CCC(=O)SN  -123 ± 3
CC(=O)/C(=C\F)N(C)C>>C=C=O.CN(C)/C=C/F  104 ± 3
C=C(O)C(S)ON(C)CC>>C=C=O.CC[NH+](C)O[CH-]S  316 ± 3
C=C(CS)N1OC1=C>>C=C=O.SCC1=NC1  -73 ± 2
C#COC1(C#C)CN1>>C#CC1=CN1.C=C=O  76 ± 2
C=COC(C)(C)C=C>>C=C=O.CC=C(C)C  16 ± 1